Ring opening: 10 computed examples (electronic energies, gas phase; from a machine-learned potential)

(reaction energy, barrier; kcal/mol)
- CC1=C(C)C(CCC=S)C1 → C=C(C)/C(C)=C\CCC=S: -3.4 ± 0.7, 42.1 ± 0.7
- CC1(C)C=NC1(C)Cl → CC(C)=C/N=C(\C)Cl: -9.5 ± 0.6, 34.9 ± 0.6
- NCC1=C(Br)CC1 → C=C(Br)C(=C)CN: -4.0 ± 0.5, 36.2 ± 0.5
- CCN1NC(Cl)=C1N → CC/N=C(/N)C(=N)Cl: -46.2 ± 0.6, 27.9 ± 0.6
- C=C1CC(=C)[C@]2(N)N[C@H]12 → C=C1[CH-][NH+]=C(N)C(=C)C1: 5.1 ± 0.6, 34.5 ± 2.1
- S=CC1N=CC=CO1 → O=C/C=C\N=C\C=S: 4.8 ± 0.6, 14.9 ± 0.6
- C=NC1=C(Br)C1F → C=N[C]/C(Br)=C\F: -1.8 ± 0.5, 29.2 ± 0.5
- O[C@H](CS)[C@H](F)N1NN1 → [NH-]/[NH+]=N\[C@@H](F)[C@H](O)CS: -24.1 ± 0.6, 37.2 ± 0.6
- CC1=N[C@](C)(Cl)[C@@]1(C)Cl → C/C(Cl)=N\C(C)=C(/C)Cl: -1.1 ± 0.6, 34.3 ± 0.7
- CSC/C(C)=C1/NC(P)O1 → CSC/C(C)=C([O-])/[NH+]=C\P: 2.6 ± 0.7, 32.8 ± 0.7